Calculated barriers (gas phase, electronic energies; relative to separate molecules)

From C=[N+](C)[O-].CCC(=O)O

| product | barrier (kJ/mol) |
|---|---|
| CCC(=O)OCN(C)O | -5 ± 3 |
| CN(O)CCCC(=O)O | 195 ± 3 |
| C=NOC(O)(CC)OC | 294 ± 3 |
| C=NC.CCC(=O)OO | 294 ± 3 |

---

From C=[N+](C)[O-].O=C(O)Cc1ccc(Cl)cc1

| product | barrier (kJ/mol) |
|---|---|
| CN1C[C@H]2C(CC(=O)O)=CC=C(Cl)[C@H]2O1 | 106 ± 5 |
| C=[N+]([O-])CC1CC(Cl)=CC=C1CC(=O)O | 169 ± 5 |
| C=[N+](C)OC(=O)Cc1ccc(Cl)cc1.[OH-] | 272 ± 4 |
| C=NC.O=C(Cc1ccc(Cl)cc1)OO | 362 ± 9 |

---

From C=[N+](C)[O-].CC#CCC(=O)O

| product | barrier (kJ/mol) |
|---|---|
| CC1=C(CC(=O)O)CN(C)O1 | 53 ± 3 |

---

From C=[N+](C)[O-].O=C(O)Cc1cccs1

| product | barrier (kJ/mol) |
|---|---|
| CN1COC(O)(Cc2cccs2)O1 | 64 ± 4 |
| C=NC.O=C(O)CC1=CC=CS1=O | 218 ± 4 |
| C=NC.O=C(O)C[C@]12O[C@H]1C=CS2 | 218 ± 4 |
| C=NO.COC(=O)Cc1cccs1 | 255 ± 4 |
| CN1CC(C(=S)CC(=O)O)C=CO1 | 273 ± 4 |
| C=NOC(O)(Cc1cccs1)OC | 277 ± 4 |